Computed barriers for different R in [R]C=CC=O with hydrogen bromide (addition) (electronic energies, gas phase; relative to separate molecules; lowest routes found; machine-learned potential, ±0.6 kcal/mol)

R = dimethylamino: Br.CN(C)/C=C/C=O → CN(C)CC(Br)C=O

barrier, kcal/mol
Br.C=CC/C=C/C=O → C=CCCC(Br)C=O: 40.5
Br.O=C/C=C/C(F)(F)F → O=CC(Br)CC(F)(F)F: 41.3
Br.O=C/C=C/CCl → O=CC(Br)CCCl: 41.5
Br.O=C/C=C/c1ccco1 → O=CC(Br)Cc1ccco1: 42.9
Br.O=C/C=C/c1cccs1 → O=CC(Br)Cc1cccs1: 43.0
Br.O=C/C=C/c1ccncc1 → O=CC(Br)Cc1ccncc1: 43.3
Br.O=C/C=C/Br → O=CC(Br)CBr: 43.5
Br.CN(C)/C=C/C=O → CN(C)CC(Br)C=O: 47.0